Computed reactions, easiest found (gas phase, electronic energies; products apart, ions in contact; closed-shell steps only; from a machine-learned potential)

reactant: C=C1OCCCC(C)P1
product: C=CCC(C)PC(C)=O
reaction energy: -3.3 ± 0.6 kcal/mol
barrier: 51.1 ± 0.6 kcal/mol

reactant: C=C1OCCCC(C)P1
product: C=C=PC(C)CCCO
reaction energy: 19.3 ± 0.6 kcal/mol
barrier: 59.6 ± 0.6 kcal/mol

reactant: C=C1OCCCC(C)P1
product: CC1=PC(C)CCCO1
reaction energy: -4.8 ± 0.6 kcal/mol
barrier: 63.5 ± 0.6 kcal/mol

reactant: C=C1OCCCC(C)P1
product: C=CCC(C)PC(=C)O
reaction energy: 8.8 ± 0.6 kcal/mol
barrier: 70.3 ± 0.6 kcal/mol

reactant: C=C1OCCCC(C)P1
product: C[C@H]1P[C@]2(C)OCC[C@H]12
reaction energy: -5.6 ± 0.6 kcal/mol
barrier: 90.0 ± 0.6 kcal/mol

reactant: C=C1OCCCC(C)P1
product: C.C=C1OCCCC=P1
reaction energy: 19.8 ± 0.7 kcal/mol
barrier: 91.5 ± 2.1 kcal/mol

reactant: C=C1OCCCC(C)P1
product: C=C(OCCC)/P=C/C
reaction energy: 11.5 ± 0.6 kcal/mol
barrier: 93.1 ± 0.6 kcal/mol

* * *

reactant: CP(C)CS(N)(=O)=O
product: CP(C)CS(=N)(=O)O
reaction energy: 23.4 ± 0.6 kcal/mol
barrier: 47.3 ± 0.6 kcal/mol

reactant: CP(C)CS(N)(=O)=O
product: CP(C)C=S(=O)=O.N
reaction energy: 39.5 ± 0.6 kcal/mol
barrier: 62.0 ± 0.6 kcal/mol

reactant: CP(C)CS(N)(=O)=O
product: CP(C)C=S(N)(=O)O
reaction energy: 43.3 ± 0.6 kcal/mol
barrier: 63.4 ± 0.6 kcal/mol

reactant: CP(C)CS(N)(=O)=O
product: CCP(C)OS(N)=O
reaction energy: -1.1 ± 0.6 kcal/mol
barrier: 73.2 ± 0.6 kcal/mol

reactant: CP(C)CS(N)(=O)=O
product: C=PC.C=S(N)(=O)O
reaction energy: 78.1 ± 0.6 kcal/mol
barrier: 78.5 ± 0.6 kcal/mol

reactant: CP(C)CS(N)(=O)=O
product: CP1CS(N)(=O)(O)C1
reaction energy: 59.5 ± 0.6 kcal/mol
barrier: 82.7 ± 0.6 kcal/mol

* * *

reactant: C=C(N)C1=C(C(C)C)C1
product: C/C(N)=C1C=C\1C(C)C
reaction energy: 12.2 ± 0.6 kcal/mol
barrier: 63.9 ± 0.7 kcal/mol

reactant: C=C(N)C1=C(C(C)C)C1
product: CC(=N)C1=C(C(C)C)C1
reaction energy: -3.5 ± 0.6 kcal/mol
barrier: 64.1 ± 0.6 kcal/mol

reactant: C=C(N)C1=C(C(C)C)C1
product: C/C=C1\C\C1=C(/N)CC
reaction energy: -2.9 ± 0.6 kcal/mol
barrier: 75.2 ± 0.7 kcal/mol

reactant: C=C(N)C1=C(C(C)C)C1
product: C/C(N)=C1C=C/1C(C)C
reaction energy: 11.8 ± 0.6 kcal/mol
barrier: 82.6 ± 0.7 kcal/mol

reactant: C=C(N)C1=C(C(C)C)C1
product: C=C=C1C=C1C(C)C.N
reaction energy: 41.5 ± 0.6 kcal/mol
barrier: 90.6 ± 0.7 kcal/mol

* * *

reactant: CCOC(C)(F)[SiH3]
product: CCOC(C)[SiH2]F
reaction energy: -43.7 ± 0.5 kcal/mol
barrier: 19.7 ± 0.5 kcal/mol

reactant: CCOC(C)(F)[SiH3]
product: CCOC(C)=[SiH2].F
reaction energy: 37.1 ± 0.5 kcal/mol
barrier: 56.9 ± 0.5 kcal/mol

reactant: CCOC(C)(F)[SiH3]
product: CC[OH+]C(C)(F)[SiH2-]
reaction energy: 66.7 ± 0.5 kcal/mol
barrier: 67.0 ± 0.5 kcal/mol

reactant: CCOC(C)(F)[SiH3]
product: CC(=O)[SiH3].CCF
reaction energy: 11.1 ± 0.5 kcal/mol
barrier: 75.2 ± 0.5 kcal/mol

* * *

reactant: FC1=C(N=S)CC=C1
product: FC12C=CCC1=NS2
reaction energy: 4.9 ± 2.1 kcal/mol
barrier: 28.3 ± 2.1 kcal/mol

reactant: FC1=C(N=S)CC=C1
product: FC1=CCC=C1N=S
reaction energy: 7.5 ± 2.1 kcal/mol
barrier: 32.7 ± 2.1 kcal/mol

reactant: FC1=C(N=S)CC=C1
product: FC1=CC=CC1N=S
reaction energy: 13.7 ± 2.1 kcal/mol
barrier: 38.9 ± 2.1 kcal/mol

* * *

reactant: CON=C=C=NC1=CC=CC1
product: CON=C=C=NC1=CCC=C1
reaction energy: 3.1 ± 0.8 kcal/mol
barrier: 31.0 ± 0.8 kcal/mol

reactant: CON=C=C=NC1=CC=CC1
product: CON=C=C=NC1C=CC=C1
reaction energy: 9.3 ± 0.8 kcal/mol
barrier: 34.6 ± 0.8 kcal/mol

reactant: CON=C=C=NC1=CC=CC1
product: CO/N=C/C#[N+][c-]1cccc1
reaction energy: -6.5 ± 0.8 kcal/mol
barrier: 43.7 ± 0.9 kcal/mol

* * *

reactant: C=CC#[N+]CO
product: C=CC#[NH+].C=O
reaction energy: 2.7 ± 0.4 kcal/mol
barrier: 18.7 ± 0.4 kcal/mol

reactant: C=CC#[N+]CO
product: C=C=C=NC[OH2+]
reaction energy: 50.1 ± 0.4 kcal/mol
barrier: 54.7 ± 0.4 kcal/mol

reactant: C=CC#[N+]CO
product: C=C/C=N/C=[OH+]
reaction energy: -3.9 ± 0.4 kcal/mol
barrier: 59.8 ± 0.4 kcal/mol

reactant: C=CC#[N+]CO
product: CC=C=NC=[OH+]
reaction energy: 5.9 ± 0.4 kcal/mol
barrier: 71.5 ± 0.4 kcal/mol

reactant: C=CC#[N+]CO
product: C=C[C]NC=[OH+]
reaction energy: 42.8 ± 0.5 kcal/mol
barrier: 82.7 ± 0.4 kcal/mol

reactant: C=CC#[N+]CO
product: C1=CCOC[NH+]=1
reaction energy: 31.2 ± 0.4 kcal/mol
barrier: 85.6 ± 0.4 kcal/mol

reactant: C=CC#[N+]CO
product: [OH+]=CN=C1CC1
reaction energy: 13.7 ± 0.4 kcal/mol
barrier: 105.4 ± 0.6 kcal/mol

* * *

reactant: C/C(=C(/O)C=O)C(C)(F)Cl
product: C/C(F)=C(/C)C(=O)C=O.Cl
reaction energy: 15.2 ± 0.7 kcal/mol
barrier: 26.5 ± 0.7 kcal/mol

reactant: C/C(=C(/O)C=O)C(C)(F)Cl
product: C[C@](F)(Cl)[C@@]1(C)C(=O)[C@H]1O
reaction energy: 30.2 ± 0.7 kcal/mol
barrier: 38.5 ± 0.7 kcal/mol

reactant: C/C(=C(/O)C=O)C(C)(F)Cl
product: C/C(Cl)=C(\C)C(=O)C=O.F
reaction energy: 13.5 ± 0.7 kcal/mol
barrier: 40.5 ± 0.7 kcal/mol

reactant: C/C(=C(/O)C=O)C(C)(F)Cl
product: C=C(/C(O)=C\O)C(C)(F)Cl
reaction energy: 16.7 ± 0.7 kcal/mol
barrier: 40.8 ± 0.7 kcal/mol

reactant: C/C(=C(/O)C=O)C(C)(F)Cl
product: C/C(F)=C(\C)C(O)=C=O.Cl
reaction energy: 33.1 ± 0.7 kcal/mol
barrier: 58.4 ± 0.7 kcal/mol

reactant: C/C(=C(/O)C=O)C(C)(F)Cl
product: C.C/C(C(=O)C=O)=C(\F)Cl
reaction energy: 26.0 ± 0.7 kcal/mol
barrier: 78.5 ± 0.7 kcal/mol